[1,5] hydrogen shift: 6 computed examples (gas phase, no zero-point energy; closed-shell steps only; machine-learned potential)

barrier, reaction energy in kJ/mol
CCC(Cl)/N=C(/CF)N=O>>CC/C(Cl)=N\C(CF)=N/O  84 ± 9  -114 ± 9
CC/C(O)=N/C1=CC1>>CCC(=O)N=C1CC1  94 ± 2  -72 ± 2
C#C/C(CN)=C(\O)F>>C=C=C(CN)C(=O)F  148 ± 3  -86 ± 2
PC1=NN=C(C=S)SCC1>>PC1=CCSC(C=S)N=N1  189 ± 3  62 ± 3
C#CC(=C=C)/C(F)=C/N>>C#CC(C#C)=C(F)CN  223 ± 3  23 ± 3
CC1=CC=NNC1>>CC1=CNNC=C1  233 ± 2  46 ± 2